[3,3] sigmatropic shift, calculated (electronic energies, gas phase; closed-shell steps only; ±0.7 kcal/mol)

(barrier, reaction energy; kcal/mol)
C=CC(OC=N)OC(C)=O | CC(=O)O/C=C/CNC=O | 38.7 | -13.3
C=C(N)OC(C)(N)/N=C/Cl | C/C(N)=N/C(Cl)CC(N)=O | 19.6 | -41.5
C=CC(C=O)OC=N | O=C/C=C\CNC=O | 69.7 | -18.7
C=C1O[C@@H]2C[C@H](O1)C(=S)O2 | O=C1CSC2=CCC(O1)O2 | 38.8 | -2.9
C=C(C)OC(C)(C#N)C#CO | CC(=O)CC(O)=C=C(C)C#N | 24.1 | -35.4
C=CCC(=C)/N=C(\S)NC | C=C=NC(S)(CC=C)NC | 59.5 | 22.9
C=CC(OC=N)c1ccccc1 | O=CNC/C=C/c1ccccc1 | 39.6 | -19.0
C=CC(OC=N)c1ccc(OC)cc1 | C=C/C=C1\C=CC(OC)=CC1NC=O | 44.3 | 7.9
C=CC(OC=N)C(F)(F)F | O=CNC/C=C/C(F)(F)F | 41.2 | -17.6
C=NC(C)(Cl)C(C)=C=O | CC#COC/N=C(/C)Cl | 52.1 | 31.4